Computed reactions and their energies (electronic energies, gas phase; products apart, ions in contact; closed-shell steps only; machine-learned potential, ±0.6 kcal/mol)

Reactant: CNOC(C)N=C=O
Product: C=CONC.N=C=O
Reaction energy: 23 kcal/mol

Reactant: CNOC(C)N=C=O
Product: C=N.CC(O)N=C=O
Reaction energy: -15 kcal/mol

Reactant: CNOC(C)N=C=O
Product: C/C=N/C=O.CN=O
Reaction energy: 39 kcal/mol

---

Reactant: C/C(C=O)=C/NP
Product: CC(=C/O)/C=N/P
Reaction energy: 6 kcal/mol

Reactant: C/C(C=O)=C/NP
Product: C/C(C=N)=C/OP
Reaction energy: 11 kcal/mol

Reactant: C/C(C=O)=C/NP
Product: CC(=C=O)C=N.P
Reaction energy: 30 kcal/mol

Reactant: C/C(C=O)=C/NP
Product: C/C(=C/[O-])C[NH+]=P
Reaction energy: 34 kcal/mol

---

Reactant: C=C[C-](C=C)O[Si](C)(C)C
Product: [CH-]=CC(O)(C=C)[Si](C)(C)C
Reaction energy: 51 kcal/mol

Reactant: C=C[C-](C=C)O[Si](C)(C)C
Product: C=C=[C-]C=C.C[Si](C)(C)O
Reaction energy: 16 kcal/mol

Reactant: C=C[C-](C=C)O[Si](C)(C)C
Product: C=C[C-](C=C)[OH+][Si]([CH2-])(C)C
Reaction energy: 60 kcal/mol

---

Reactant: COC[C@@H]1C=C[C@@H](C(N)=O)C=C1
Product: COCC1C=CC=CC1.N=C=O
Reaction energy: 16 kcal/mol

Reactant: COC[C@@H]1C=C[C@@H](C(N)=O)C=C1
Product: C=C1C=CC(C(N)=O)C=C1.CO
Reaction energy: 7 kcal/mol

Reactant: COC[C@@H]1C=C[C@@H](C(N)=O)C=C1
Product: COC[C@H]1[C@@H]2C=C(C(N)=O)C[C@@H]21
Reaction energy: 9 kcal/mol

Reactant: COC[C@@H]1C=C[C@@H](C(N)=O)C=C1
Product: COCC1=C[C@H]2[C@@H](C1)[C@@H]2C(N)=O
Reaction energy: 7 kcal/mol

Reactant: COC[C@@H]1C=C[C@@H](C(N)=O)C=C1
Product: COC[C@H]1C=C[C@H]2C[C@@H]1NC2=O
Reaction energy: -9 kcal/mol

Reactant: COC[C@@H]1C=C[C@@H](C(N)=O)C=C1
Product: NC(=O)[C@H]1C=C[C@@H]2COC[C@H]1C2
Reaction energy: -20 kcal/mol

---

Reactant: CC/C(C)=N\C1(SN)CCO1
Product: C=C(/N=C(/C)CC)SN.C=O
Reaction energy: 15 kcal/mol

Reactant: CC/C(C)=N\C1(SN)CCO1
Product: CCC(C)/N=C(\CC=O)SN
Reaction energy: -16 kcal/mol

---

Reactant: C=CCC1C=CCC=C1
Product: C=CCC1C=CC=CC1
Reaction energy: 0 kcal/mol

Reactant: C=CCC1C=CCC=C1
Product: C1=C[C@H]2CCC[C@H]2C=C1
Reaction energy: -18 kcal/mol

Reactant: C=CCC1C=CCC=C1
Product: C=CC[C@H]1[C@H]2C=CC[C@H]21
Reaction energy: 12 kcal/mol

Reactant: C=CCC1C=CCC=C1
Product: C=CCC1=C[C@H]2C[C@H]2C1
Reaction energy: 10 kcal/mol

Reactant: C=CCC1C=CCC=C1
Product: C[C@H]1C[C@@H]2C=CCC1=C2
Reaction energy: 30 kcal/mol

Reactant: C=CCC1C=CCC=C1
Product: C1=CC2CCCC2=CC1
Reaction energy: -17 kcal/mol